Loss of ketene: 12 computed examples (gas phase, no zero-point energy; products apart; closed-shell steps only; machine-learned potential)

(reaction energy, barrier; kcal/mol)
C#CO[C@]1(C)C(=C)[C@H]1F>>C=C1C(=C)C1F.C=C=O  -9.1 ± 0.6  35.9 ± 0.6
C#CO[C@]1(C)C(=C)[C@H]1F>>C=C1C(C)=C1F.C=C=O  -4.2 ± 0.6  39.1 ± 0.6
C=COC(O)(N=O)C(=C)N>>C/C(N)=C(/O)N=O.C=C=O  -12.4 ± 0.7  41.0 ± 0.7
COC(=O)OCC=O>>C=C=O.COC(=O)O  9.2 ± 0.3  73.0 ± 0.3
O=CCOC(=O)OCS>>C=C=O.O=C(O)OCS  9.3 ± 0.6  73.1 ± 0.6
CSCOC(=O)OCC=O>>C=C=O.CSCOC(=O)O  8.8 ± 0.7  73.2 ± 0.7
NC(=O)COC(=O)OCC=O>>C=C=O.NC(=O)COC(=O)O  9.4 ± 0.8  74.3 ± 0.8
C#CCOC(=O)OCOC(C)=O>>C#CCOC(=O)OCO.C=C=O  34.7 ± 0.5  74.6 ± 0.5
COC(=O)OCNC(C)=O>>C=C=O.COC(=O)OCN  38.8 ± 0.7  81.1 ± 0.7
CSCOC(=O)OCNC(C)=O>>C=C=O.CSCOC(=O)OCN  43.6 ± 0.8  84.8 ± 0.8
CC(=O)COC(=O)OCc1cccs1>>C=C=O.COC(=O)OCc1cccs1  28.2 ± 1.0  92.2 ± 1.0
CC(=O)[C@]1(CO)C[C@@H]1F>>C=C=O.OC[C@H]1C[C@@H]1F  32.1 ± 0.6  98.4 ± 0.6